Easiest reactions found, calculated (electronic energies, gas phase; relative to separate molecules; machine-learned potential, ±9 kJ/mol)

reactant: CC(N)(N)N=S.O=C=C1SC1F
product: C/C(N)=N\SO/C(N)=C1/SC1F
reaction energy: -158 kJ/mol
barrier: 16 kJ/mol